Computed reactions, easiest found (gas phase, no zero-point energy; relative to separate molecules; products apart, ions in contact; closed-shell steps only; from a machine-learned potential)

Reactant: O=C1CC2=C1OO2
Product: O=C1CC(=O)C1=O
Barrier: 6.0 ± 2.2 kcal/mol
Reaction energy: -123.6 ± 0.3 kcal/mol

Reactant: O=C1CC2=C1OO2
Product: C=C1OOC1=C=O
Barrier: 15.7 ± 0.3 kcal/mol
Reaction energy: -32.9 ± 0.3 kcal/mol

* * *

Reactant: [BH3-][O+]1CC1c1ccc(Cl)cc1
Product: BOC(C)c1ccc(Cl)cc1
Barrier: 41.2 ± 0.8 kcal/mol
Reaction energy: -61.8 ± 0.8 kcal/mol

* * *

Reactant: C/C(=N/S)C(N)C1CC1
Product: C/C(=C/C1CC1)N=S.N
Barrier: 43.5 ± 2.1 kcal/mol
Reaction energy: +25.0 ± 2.1 kcal/mol

Reactant: C/C(=N/S)C(N)C1CC1
Product: C/C(=[NH+]/[S-])C(N)C1CC1
Barrier: 49.5 ± 0.6 kcal/mol
Reaction energy: +5.3 ± 0.6 kcal/mol

Reactant: C/C(=N/S)C(N)C1CC1
Product: C[C@]1(NS)N[C@H]1C1CC1
Barrier: 67.7 ± 0.6 kcal/mol
Reaction energy: +15.6 ± 0.6 kcal/mol

Reactant: C/C(=N/S)C(N)C1CC1
Product: C/C(=N/S)C([NH3+])[C-]1CC1
Barrier: 75.5 ± 0.7 kcal/mol
Reaction energy: +71.8 ± 0.7 kcal/mol

Reactant: C/C(=N/S)C(N)C1CC1
Product: C/C(=C/N)NS.C1=CC1
Barrier: 81.6 ± 0.6 kcal/mol
Reaction energy: +56.3 ± 0.6 kcal/mol

* * *

Reactant: CN(C)C(=S)C1CC1
Product: C/C=C/C(=S)N(C)C
Barrier: 62.2 ± 2.1 kcal/mol
Reaction energy: -7.1 ± 0.6 kcal/mol

Reactant: CN(C)C(=S)C1CC1
Product: C=CCC(=S)N(C)C
Barrier: 62.7 ± 2.1 kcal/mol
Reaction energy: -3.7 ± 0.6 kcal/mol

Reactant: CN(C)C(=S)C1CC1
Product: C/N=C(/SC)C1CC1
Barrier: 65.3 ± 0.6 kcal/mol
Reaction energy: +6.4 ± 0.6 kcal/mol

Reactant: CN(C)C(=S)C1CC1
Product: CN(C)[C@]1(S)[C@H]2C[C@H]21
Barrier: 75.3 ± 0.6 kcal/mol
Reaction energy: +37.5 ± 0.6 kcal/mol

Reactant: CN(C)C(=S)C1CC1
Product: C=[N+](C)/C([S-])=C/CC
Barrier: 78.0 ± 0.6 kcal/mol
Reaction energy: +23.1 ± 0.6 kcal/mol

Reactant: CN(C)C(=S)C1CC1
Product: C=NC.S=CC1CC1
Barrier: 86.3 ± 0.6 kcal/mol
Reaction energy: +34.0 ± 0.6 kcal/mol

* * *

Reactant: CC1=NC2(CN2)N(N)C1
Product: CC1=NC2(CN2)N=C1.N
Barrier: 56.7 ± 0.7 kcal/mol
Reaction energy: -16.9 ± 0.6 kcal/mol

Reactant: CC1=NC2(CN2)N(N)C1
Product: Cc1cn(N)c(CN)n1
Barrier: 62.6 ± 0.6 kcal/mol
Reaction energy: -36.1 ± 0.7 kcal/mol

Reactant: CC1=NC2(CN2)N(N)C1
Product: CC1=NC2(CN2)[NH+](N)[CH-]1
Barrier: 68.2 ± 0.7 kcal/mol
Reaction energy: +31.9 ± 0.6 kcal/mol

Reactant: CC1=NC2(CN2)N(N)C1
Product: CC1=NC2([CH-]N2)[NH+](N)C1
Barrier: 76.2 ± 0.6 kcal/mol
Reaction energy: +64.3 ± 0.6 kcal/mol

Reactant: CC1=NC2(CN2)N(N)C1
Product: C=C1CN(N)C2(CN2)N1
Barrier: 76.6 ± 0.6 kcal/mol
Reaction energy: +8.2 ± 0.6 kcal/mol

Reactant: CC1=NC2(CN2)N(N)C1
Product: CC(=N)CN(N)C1=NC1
Barrier: 76.9 ± 0.7 kcal/mol
Reaction energy: +18.1 ± 0.6 kcal/mol

Reactant: CC1=NC2(CN2)N(N)C1
Product: C[C@]12CN(N1)[C@@]1(CN1)N2
Barrier: 84.7 ± 0.6 kcal/mol
Reaction energy: +25.9 ± 0.6 kcal/mol

* * *

Reactant: O=C1CSP1.SC1(Cl)CCN1
Product: O[C@]1(N2CC[C@]2(S)Cl)CSP1
Barrier: 32.6 ± 0.8 kcal/mol
Reaction energy: -11.9 ± 0.8 kcal/mol

Reactant: O=C1CSP1.SC1(Cl)CCN1
Product: O=C(CSP)SC1(Cl)CCN1
Barrier: 43.9 ± 0.8 kcal/mol
Reaction energy: -19.5 ± 0.8 kcal/mol

Reactant: O=C1CSP1.SC1(Cl)CCN1
Product: O=CCSPSC1(Cl)CCN1
Barrier: 52.0 ± 2.2 kcal/mol
Reaction energy: -23.3 ± 0.8 kcal/mol

Reactant: O=C1CSP1.SC1(Cl)CCN1
Product: CSPC(=O)SC1(Cl)CCN1
Barrier: 58.5 ± 0.8 kcal/mol
Reaction energy: -22.4 ± 0.8 kcal/mol

* * *

Reactant: C=C1[C@H](S)C=C=N[C@]1(F)Cl
Product: C=C1[C@H]([S-])CC#[N+][C@]1(F)Cl
Barrier: 33.2 ± 0.7 kcal/mol
Reaction energy: +14.3 ± 2.1 kcal/mol

Reactant: C=C1[C@H](S)C=C=N[C@]1(F)Cl
Product: C=C1[C-](F)[N+]#C[C@@H](Cl)[C@H]1S
Barrier: 35.0 ± 0.8 kcal/mol
Reaction energy: +12.2 ± 0.7 kcal/mol

Reactant: C=C1[C@H](S)C=C=N[C@]1(F)Cl
Product: C=CC(F)(Cl)N=C=CC=S
Barrier: 75.0 ± 0.7 kcal/mol
Reaction energy: -16.0 ± 0.7 kcal/mol

* * *

Reactant: NC1(SCCl)SC=C1O
Product: N/C(SCCl)=C(\O)C=S
Barrier: 12.8 ± 0.7 kcal/mol
Reaction energy: -19.5 ± 0.7 kcal/mol

Reactant: NC1(SCCl)SC=C1O
Product: NC1=C(O)CS1.S=CCl
Barrier: 44.1 ± 0.6 kcal/mol
Reaction energy: +18.0 ± 0.7 kcal/mol

Reactant: NC1(SCCl)SC=C1O
Product: N=C1SC=C1O.SCCl
Barrier: 50.8 ± 0.7 kcal/mol
Reaction energy: +16.7 ± 0.6 kcal/mol

* * *

Reactant: C[C@](N)(S)O[C@]1(C)NB1O
Product: C[C@]([NH3+])([S-])O[C@]1(C)NB1O
Barrier: 33.4 ± 0.7 kcal/mol
Reaction energy: +22.4 ± 0.7 kcal/mol

Reactant: C[C@](N)(S)O[C@]1(C)NB1O
Product: CC(N)=S.CC1(O)NB1O
Barrier: 36.2 ± 0.7 kcal/mol
Reaction energy: +3.3 ± 0.7 kcal/mol

Reactant: C[C@](N)(S)O[C@]1(C)NB1O
Product: CC(=N)S.CC1(O)NB1O
Barrier: 54.0 ± 0.7 kcal/mol
Reaction energy: +13.4 ± 0.7 kcal/mol

Reactant: C[C@](N)(S)O[C@]1(C)NB1O
Product: CC(N)(O)S.CC1=NB1O
Barrier: 58.1 ± 0.7 kcal/mol
Reaction energy: +13.9 ± 0.7 kcal/mol

* * *

Reactant: C#C/N=C(/C)F.O=C1C2NP12
Product: C[C@]1(F)N=C=C[C@]2(O1)[C@@H]1NP12
Barrier: 22.9 ± 0.8 kcal/mol
Reaction energy: -12.3 ± 0.8 kcal/mol

Reactant: C#C/N=C(/C)F.O=C1C2NP12
Product: C#C[N-]C(C)F.O=C1C=[N+]=P1
Barrier: 47.5 ± 2.1 kcal/mol
Reaction energy: +22.8 ± 2.1 kcal/mol

* * *

Reactant: CCC(C)CBr.S=C1SC1Cl
Product: CC[C@H](C)[C@@H](Br)C(=S)[C@H](S)Cl
Barrier: 54.3 ± 0.8 kcal/mol
Reaction energy: -22.4 ± 0.8 kcal/mol

Reactant: CCC(C)CBr.S=C1SC1Cl
Product: CC[C@H](CBr)CC(=S)[C@@H](S)Cl
Barrier: 57.4 ± 0.8 kcal/mol
Reaction energy: -23.7 ± 0.8 kcal/mol

Reactant: CCC(C)CBr.S=C1SC1Cl
Product: C[C@H](CBr)CCC(=S)[C@H](S)Cl
Barrier: 59.9 ± 0.8 kcal/mol
Reaction energy: -23.8 ± 0.8 kcal/mol

* * *

Reactant: CB/C=C(\C)O.CCc1cnno1
Product: CCC1C=NN(B(C)/C=C(\C)O)O1
Barrier: 38.1 ± 0.9 kcal/mol
Reaction energy: -23.4 ± 0.9 kcal/mol

Reactant: CB/C=C(\C)O.CCc1cnno1
Product: CB[C@H](C(C)=O)[C@@H]1N=NO[C@H]1CC
Barrier: 44.5 ± 0.9 kcal/mol
Reaction energy: -8.4 ± 0.9 kcal/mol